Calculated relative energies of isomers, kcal/mol (electronic energies, gas phase; best shapes found; from a machine-learned potential, ±0.6 kcal/mol)

isomer,energy
F[C@@H]1C=C(Cl)[C@@H]2C[C@@H]21,0.0
F[C@H]1C=C[C@@]2(Cl)C[C@@H]12,2.2
F[C@H]1[C@@H]2C=C(Cl)[C@H]1C2,16.4

isomer,energy
CC1(C)CC(N)SC1=O,0.0
CC(C)(C=O)CC(N)=S,10.1
CC(C)(C)C(=O)SC=N,18.1
CC(C)(CC=N)C(=O)S,18.9
CC(C)(/C=C/N)C(=O)S,19.8
CC(C)(CC=N)C(O)=S,22.1
CC1(C)CC([S-])[NH2+]C1=O,34.9

isomer,energy
C1=CC2=CCN2C1,0.0
C1=CC=NCCC=1,2.8
C1=CN2CCC=C12,3.5
C/C=C\C1=NC=C1,22.4
C1=C[C-]2C=C[NH+]2C1,35.7

isomer,energy
C=CC(=S)C(=C=O)CN,0.0
NCC(=C=O)C1=CCS1,9.3
OC1=C(C2=CCS2)CN1,20.9
NCC1=C(O)C12C=CS2,47.7